[1,4] hydrogen shift: 10 computed examples (gas phase, no zero-point energy; closed-shell steps only)

barrier, reaction energy in kJ/mol
CN(C#N)PO | C/[N+]([C-]=N)=P\O | 252 ± 2 | 216 ± 9
C=C(Cl)/C=C/OC#N | C/C(Cl)=C\[C]OC#N | 277 ± 2 | 186 ± 2
NCC(=C=S)SS | NCC(C=S)=S=S | 131 ± 9 | -8 ± 2
CN(C=C=O)C(N)F | C=[N+](/C=C/[O-])C(N)F | 161 ± 2 | 83 ± 2
CC1NSN=C1C(N)N | CC1=C(C(N)N)N=[SH]N1 | 212 ± 3 | 157 ± 3
O=C=C=C1[C@H]2[SiH2][C@@H]12 | [O+]#C/C=C1/[C@H]2[SiH-][C@@H]12 | 246 ± 2 | 20 ± 2
[BH3-][S+]=C=NC | BS[C]NC | 190 ± 2 | 26 ± 2
C=COCP | C/C=[O+]\[CH-]P | 248 ± 2 | 174 ± 1
C=C1NCCCN1CBr | CC1=[N+](CBr)[CH-]CCN1 | 359 ± 3 | 158 ± 3
C=C(N)C(=O)C(O)C(=N)CS | CC(=[NH2+])/C([O-])=C(/O)C(=N)CS | 214 ± 3 | 5 ± 3